Calculated reactions, lowest barriers found (gas phase, electronic energies; products apart; closed-shell steps only; from a machine-learned potential)

{"reactant": "CCC/C(CN)=N/C", "reactions_kcal_mol": [{"product": "C=NC(=C)CCC.N", "barrier": 58.8, "reaction_energy": 12.1, "error": 0.6, "type": "loss of ammonia"}, {"product": "CCCC1(NC)CN1", "barrier": 70.4, "reaction_energy": 12.3, "error": 0.6}, {"product": "CC/C=C(/CN)NC", "barrier": 71.3, "reaction_energy": 2.0, "error": 0.6, "type": "[1,3] hydrogen shift"}, {"product": "[CH2-][NH2+]/C(CCC)=N\\C", "barrier": 72.6, "reaction_energy": 64.9, "error": 0.6, "type": "[1,2] shift of a group"}]}

---

{"reactant": "C/N=C(\\CCl)CC1CCC1", "reactions_kcal_mol": [{"product": "C=NC(=C)CC1CCC1.Cl", "barrier": 55.3, "reaction_energy": 17.0, "error": 0.7, "type": "loss of hydrogen chloride"}]}

---

{"reactant": "CN=C(C)C", "reactions_kcal_mol": [{"product": "C=C(C)NC", "barrier": 64.2, "reaction_energy": 2.4, "error": 0.4, "type": "[1,3] hydrogen shift"}, {"product": "C=NC(=C)C.[H][H]", "barrier": 67.7, "reaction_energy": 37.4, "error": 0.4, "type": "loss of hydrogen"}, {"product": "C=[NH+][C-](C)C", "barrier": 71.8, "reaction_energy": 32.9, "error": 0.3, "type": "[1,2] hydrogen shift"}, {"product": "C.C=C=NC", "barrier": 108.0, "reaction_energy": 29.0, "error": 0.4, "type": "loss of methane"}]}

---

{"reactant": "C/N=C(/C[Si](C)(C)C)C(=O)O", "reactions_kcal_mol": [{"product": "C=NC(C[Si](C)(C)C)=C(O)O", "barrier": 47.0, "reaction_energy": 16.0, "error": 0.8, "type": "[1,5] hydrogen shift"}, {"product": "CN/C(=C\\[Si](C)(C)C)C(=O)O", "barrier": 57.4, "reaction_energy": -0.5, "error": 0.8, "type": "[1,3] hydrogen shift"}, {"product": "C=NC(=C=O)C[Si](C)(C)C.O", "barrier": 69.1, "reaction_energy": 41.5, "error": 0.8, "type": "loss of water"}]}

---

{"reactant": "C/N=C(/CS(C)=O)NC(C)=O", "reactions_kcal_mol": [{"product": "C=C(NC)NC(C)=O.C=S=O", "barrier": 44.9, "reaction_energy": 22.9, "error": 0.8}, {"product": "C[N-]/C(=C/[S+](C)O)NC(C)=O", "barrier": 50.5, "reaction_energy": 19.3, "error": 0.8, "type": "[1,3] hydrogen shift"}, {"product": "[CH2-][S+](O)C/C(=N/C)NC(C)=O", "barrier": 52.9, "reaction_energy": 31.4, "error": 0.8, "type": "[1,3] hydrogen shift"}, {"product": "CC(=N)O.CN=C=CS(C)=O", "barrier": 58.0, "reaction_energy": 45.5, "error": 0.8}, {"product": "CN=C=NC(C)=O.[CH2-][S+](C)O", "barrier": 67.5, "reaction_energy": 56.9, "error": 0.8}]}

---

{"reactant": "C/N=C(/[SiH3])CNC(C)=O", "reactions_kcal_mol": [{"product": "C/N=C1\\CNC(C)O[SiH2]1", "barrier": 42.2, "reaction_energy": -19.5, "error": 0.7}, {"product": "C=N[C@]1([SiH3])CN[C@@H](C)O1", "barrier": 59.7, "reaction_energy": 14.9, "error": 0.6}, {"product": "C/N=C\\CN([SiH3])C(C)=O", "barrier": 79.6, "reaction_energy": -12.1, "error": 0.6}, {"product": "C=C([SiH3])N(C)OC(C)=N", "barrier": 80.0, "reaction_energy": 45.2, "error": 0.6, "type": "[3,3] sigmatropic shift"}, {"product": "C.C/N=C(/[SiH3])CN=C=O", "barrier": 87.9, "reaction_energy": 20.3, "error": 0.6, "type": "loss of methane"}]}